Computed barriers for different R in [R]C=CC=C with hydrogen cyanide (addition) (electronic energies, gas phase; relative to separate molecules; closed-shell steps only; lowest routes found; ±3 kJ/mol)

R = trifluoromethoxy: C#N.C=C/C=C/OC(F)(F)F → C=C=CC(N=C)OC(F)(F)F

| R | barrier (kJ/mol) | reaction energy (kJ/mol) |
|---|---|---|
| dihydroxyboryl | 227 | 53 |
| propargyl | 228 | 51 |
| trifluoromethoxy | 233 | 45 |
| trimethylsilyl | 240 | 59 |
| dimethylamino | 244 | 74 |